Easiest reactions found, calculated (gas phase, electronic energies; products apart; from a machine-learned potential, ±0.8 kcal/mol)

**CC#CC(O)(CC(F)F)OC**
1. CC#CC(=O)CC(F)F.CO; barrier 43.6 kcal/mol; ΔE = 8.9 kcal/mol
2. C=O.CC=C=C(O)CC(F)F; barrier 49.2 kcal/mol; ΔE = 15.7 kcal/mol
3. C#CC.COC(=O)CC(F)F; barrier 59.8 kcal/mol; ΔE = -4.2 kcal/mol
4. COC(=C=C(C)O)CC(F)F; barrier 64.2 kcal/mol; ΔE = -3.4 kcal/mol
5. C=C=C=C(O)CC(F)F.CO; barrier 70.1 kcal/mol; ΔE = 26.5 kcal/mol
6. C=C(F)F.CC=C=C(O)OC; barrier 71.4 kcal/mol; ΔE = 31.6 kcal/mol